[R]CC(N)(O)c1ccc(N)cc1 (loss of ammonia): computed barriers for 7 substituents R (gas phase, electronic energies; products apart; lowest routes found; from a machine-learned potential, ±4 kJ/mol)

R = acetamido: CC(=O)NCC(N)(O)c1ccc(N)cc1 → CC(=O)NCC(=O)c1ccc(N)cc1.N

R,barrier / kJ/mol,reaction energy / kJ/mol
formyl,158,24
H,164,9
methoxy,175,37
difluoromethyl,178,20
trifluoromethoxy,173,40
acetyl,162,28
acetamido,171,25